Calculated reaction energies (gas phase, no zero-point energy; relative to separate molecules; products in contact; from a machine-learned potential, ±2 kcal/mol)

C1=[C:2]2CC2S1.CC1([SH:1])B2C=C21>>C1=[S+][C@@H]2C[C@H:2]12.CC1([S-:1])B2C=C21
broken S1-H3; formed H3-C2
reaction energy +2.4 kcal/mol